Calculated reactions (gas phase, electronic energies; closed-shell steps only)

product, barrier (kcal/mol)

C=C(NCC)SC
C[CH-]/[NH+]=C(\C)SC	52.7 ± 0.5
C=C.CSC(C)=N	52.8 ± 0.5
CC/N=C(/C)SC	55.5 ± 0.5
CCNC(=S)CC	71.1 ± 2.1
C=C.C=C(N)SC	92.4 ± 0.5

* * *

CC1=C(CCN)COC1
C=C1COCC1C.C=N	53.1 ± 0.6
C=CC1=C(C)COC1.N	66.1 ± 0.6
C=C(C)C(C=O)CCN	68.6 ± 2.1
C=C(CCN)C(C)C=O	68.6 ± 2.1
C=N.CC1=C(C)COC1	102.9 ± 0.6

* * *

C/C=C(/CCl)N(C)C(=O)O
CC/C(CCl)=N/C.O=C=O	35.9 ± 0.7
C/C=C(/CCl)NC.O=C=O	42.3 ± 0.7
C=CC(=C)N(C)C(=O)O.Cl	58.5 ± 0.7
C/C=C(\O)CCl.CN=C=O	84.5 ± 0.7
C[C@H]1O[C@@H](O)N(C)/C1=C/Cl	95.6 ± 0.7

* * *

CC/C=[NH+]/C(C)(C)C
C.CCC=[N+]=C(C)C	82.3 ± 0.6

* * *

OC1(CS)CC=C1Cl
C=C/C(Cl)=C(/O)CS	30.9 ± 0.6
C=C/C(Cl)=C(\O)CS	42.3 ± 0.6
C=S.OC1=C(Cl)CC1	44.1 ± 0.6
O[C@]12CC[C@@]1(Cl)SC2	49.6 ± 2.1
O.S/C=C1\CC=C1Cl	73.7 ± 0.6
SC[C@]12CC[C@@]1(Cl)O2	75.8 ± 0.6
C/C=C(/Cl)C(=O)CS	76.0 ± 0.6

* * *

CCN[C@H]1C[C@@H]1C
CCC/C=N/CC	59.8 ± 0.5
CC/N=C/C(C)C	61.4 ± 0.5
C=CCCNCC	64.7 ± 0.5
CC[NH2+]C1C[C-]1C	72.8 ± 0.5